Partners for O=[N+]([O-])/C=C/CF: lowest calculated barriers found (gas phase, electronic energies; relative to the pair in contact; products in contact; ±2 kJ/mol)

| partner | products | barrier (kJ/mol) | reaction energy (kJ/mol) |
|---|---|---|---|
| hydroxide | O.[O-][N+]([O-])=C/C=C/F | 25 | -103 |
| methoxide | CO.[O-][N+]([O-])=C/C=C/F | 21 | -112 |
| borohydride | B.[O-][N+]([O-])=CCCF | 37 | 21 |
| chloride | Cl.[O-][N+]([O-])=C/C=C\F | 95 | 93 |
| nitronium | N#[O+].O=[N+]([O-])[C@H]1O[C@@H]1CF | 164 | -97 |